Addition, calculated reaction energy and barrier (gas phase, electronic energies; relative to separate molecules; closed-shell steps only; ±0.9 kcal/mol)

reaction energy, barrier in kcal/mol
C=P.CN(C)c1ccccn1>>CN(C)C1=NCC=CC1C=P  6.1  43.4
C#Cc1ccccn1.CNC>>C#CC1=CC(N(C)C)CC=N1  12.3  55.8
C=Cc1ccccn1.C=[N+](C)[O-]>>C=C(CN(C)O)c1ccccn1  -21.3  38.8
C#N.FC(F)(F)Oc1ccccn1>>N#CC1C=CCC(OC(F)(F)F)=N1  4.0  51.6
C#CCc1ccccn1.CCO>>C#CCC1=NC(OCC)C=CC1  13.1  58.4
CC(=O)O.N#Cc1ccccn1>>N#CC1=NCC=CC1CC(=O)O  10.9  71.1